Lowest calculated barriers found (gas phase, electronic energies; products apart; closed-shell steps only; from a machine-learned potential)

**CCC(C)(C[SiH3])CBr**
* Br.CC1(C[SiH3])CCC1, activation energy 82 ± 1 kcal/mol; ΔE +25 ± 1 kcal/mol
* CBr.CC/C(C)=C/[SiH3], activation energy 101 ± 1 kcal/mol; ΔE +23 ± 1 kcal/mol
* CC([SiH3])C(C)(C)CBr, activation energy 110 ± 1 kcal/mol; ΔE +2 ± 1 kcal/mol
* C/C=C(\C)CBr.C[SiH3], activation energy 112 ± 1 kcal/mol; ΔE +19 ± 1 kcal/mol

**CCC1C=CCO1**
* C1=COCC1.C=C, activation energy 63 ± 1 kcal/mol; ΔE +26 ± 1 kcal/mol
* CC/C=C/CC=O, activation energy 64 ± 1 kcal/mol; ΔE 0 ± 1 kcal/mol
* C=CCC(=O)CC, activation energy 65 ± 2 kcal/mol; ΔE -6 ± 1 kcal/mol
* C/C=C/C=C\CO, activation energy 68 ± 1 kcal/mol; ΔE +7 ± 1 kcal/mol
* CC.c1ccoc1, activation energy 74 ± 1 kcal/mol; ΔE +3 ± 1 kcal/mol
* C[C@H]1[C@@H]2CCO[C@H]12, activation energy 80 ± 1 kcal/mol; ΔE +10 ± 1 kcal/mol

**CC(O)C(N)=C=N**
* CC(O)C(=N)C=N, activation energy 49 ± 1 kcal/mol; ΔE -17 ± 1 kcal/mol
* C[C@H]1O[C@]1(N)C=N, activation energy 49 ± 1 kcal/mol; ΔE -4 ± 1 kcal/mol
* C/C=C(/N)C#N.O, activation energy 49 ± 1 kcal/mol; ΔE -18 ± 1 kcal/mol
* C/C=C(\N)C(=N)O, activation energy 56 ± 1 kcal/mol; ΔE -29 ± 1 kcal/mol
* CC=O.N=C=CN, activation energy 68 ± 1 kcal/mol; ΔE +18 ± 1 kcal/mol
* CC1OC(N)=C1N, activation energy 72 ± 1 kcal/mol; ΔE +1 ± 1 kcal/mol